Computed reactions and their energies (gas phase, no zero-point energy; relative to separate molecules; products apart, ions in contact; closed-shell steps only; machine-learned potential)

Reactions of C=C(OC(=O)O)P(C)C
* CC(=O)P(C)C.O=C=O, ΔE -0.77 ± 0.03 eV  (loss of carbon dioxide)
* C=C(O)P(C)C.O=C=O, ΔE -0.30 ± 0.03 eV  (loss of carbon dioxide)
* C=C1OC(O)(O)CP1C, ΔE 0.26 ± 0.03 eV
* C=C1OC(=O)CP1C.O, ΔE 0.23 ± 0.03 eV  (loss of water)

---

Reactions of CO/N=C(/C)F.N=C1NNCO1
* CONC(C)(F)NC1=NNCO1, ΔE -0.74 ± 0.04 eV  (addition)

---

Reactions of CC1(C)CC=C(CO)O1
* CC1(C)CC1C(=O)CO, ΔE 0.17 ± 0.02 eV  ([1,3] shift of a group)
* CC(C)/C=C\C(=O)CO, ΔE 0.09 ± 0.02 eV
* C=C(C)C/C=C(\O)CO, ΔE 0.56 ± 0.02 eV
* CC(C)=CCC(=O)CO, ΔE 0.04 ± 0.02 eV
* C=C(C)CCC(=O)CO, ΔE 0.08 ± 0.02 eV
* C=C1C=CC(C)(C)O1.O, ΔE 0.31 ± 0.02 eV  (loss of water)
* C=O.CC1(C)CC=CO1, ΔE 0.99 ± 0.02 eV  (loss of formaldehyde)

---

Reactions of C#C[C@@]1(C)O[C@@H](C)[C@@H](C)[C@@H]1N
* C#CC(=C)[C@@H](N)[C@H](C)[C@H](C)O, ΔE 0.38 ± 0.03 eV
* C#C[C@@H](C)O[C@@H](C)[C@@H](C)C=N, ΔE 0.65 ± 0.03 eV

---

Reactions of CC(=C/SN)/N=N/CO
* C/C(CSN)=N/N=C/O, ΔE -0.61 ± 0.03 eV  ([1,5] hydrogen shift)
* C/C(=C/SN)N=N.C=O, ΔE 0.98 ± 0.03 eV  (loss of formaldehyde)

---

Reactions of C[C@@H]1C=N[C@H]1Cl.OC#CCPO
* C[C@H]1[C@H](Cl)N[C@H]1C(=C=O)CPO, ΔE -2.34 ± 0.04 eV  (addition)

---

Reactions of ClNC1CO1
* OC/C=N/Cl, ΔE -0.81 ± 0.02 eV
* C=[O+]C=N.[Cl-], ΔE 1.64 ± 0.09 eV  (loss of chloride)
* N=CCOCl, ΔE 0.18 ± 0.02 eV
* ClC1CON1, ΔE 0.37 ± 0.02 eV
* ClCC1NO1, ΔE 0.09 ± 0.02 eV
* CC(=O)NCl, ΔE -1.65 ± 0.02 eV

---

Reactions of CC1SCC=C=C1C#N
* C=CC#CC#N.CC=S, ΔE 0.89 ± 0.03 eV  (retro-[4+2] cycloaddition)
* C#C/C(C#N)=C\C.C=S, ΔE 1.09 ± 0.03 eV  (retro-[4+2] cycloaddition)
* C/C=C(C#N)/C=C/C=S, ΔE -1.12 ± 0.03 eV